Computed activation energies (gas phase, electronic energies; closed-shell steps only; from a machine-learned potential)

product, barrier (kJ/mol)

# C=CCCC(=S)CC(C)=O
C=CCSC(=C)CC(C)=O	115 ± 3  ([3,3] sigmatropic shift)
CC1=CC(=S)CCC(C)O1	158 ± 3
C=CC/C=C1\CC(C)(O)S1	190 ± 3
C=CCC/C(S)=C\C(C)=O	216 ± 3  ([1,3] hydrogen shift)
C=C=O.C=CCCC(=C)S	234 ± 3  (loss of ketene)
C=CCCC1(S)CC(=C)O1	247 ± 3
C=CCC/C(S)=C/C(C)=O	256 ± 3
C=CC/C=C(\S)CC(C)=O	267 ± 3  ([1,3] hydrogen shift)
C=CC/C=C1\CC(C)OS1	338 ± 9


# CP(C)C(=S)CC(F)(F)F
CP(C)/C(S)=C/C(F)(F)F	243 ± 3  ([1,3] hydrogen shift)
CP(C)/C(S)=C\C(F)(F)F	273 ± 3
C=PC.FC(F)(F)CC=S	294 ± 9
C/P=C(\CC(F)(F)F)SC	303 ± 3  ([1,3] shift of a group)
CP(C)C(=S)C=C(F)F.F	305 ± 3  (loss of hydrogen fluoride)
C=C(F)F.CP(C)C(F)=S	325 ± 3


# COCC(=S)CC1CO1
C=C(S)CC1CO1.C=O	189 ± 3  (loss of formaldehyde)
COCC(=S)/C=C/CO	223 ± 3
COCC(=S)/C=C\CO	236 ± 3
CO[C@@H]1CO[C@]2(CS2)C1	238 ± 3
COCC(=S)CCC=O	253 ± 9
COCC(=S)CC(C)=O	257 ± 9
COC/C(S)=C/C1CO1	263 ± 3  ([1,3] hydrogen shift)